Reactions found by calculation (gas phase, electronic energies; relative to separate molecules; products apart, ions in contact; closed-shell steps only)

reactant: CC(C[NH2:1])C[C:2]#CNN
product: C[C@@H]1C[NH:1][C@@H:2]([C]NN)C1
bonds: broken N1–H3; formed N1–C2, C2–H3
barrier: 54 ± 1 kcal/mol
reaction energy: 2 ± 1 kcal/mol

reactant: C[CH:1]([CH2:2]N)[CH2:3]C#[C:4]NN
product: C/[CH:1]=[CH:2]\N.NN[CH:4]=C=[CH2:3]
bonds: broken C1–C3, C2–H5; formed C4–H5
barrier: 54 ± 1 kcal/mol
reaction energy: 17 ± 1 kcal/mol

reactant: CC(C[NH2:1])C[C:2]#CNN
product: C[C@H]1C[NH:1][C@@H:2]([C]NN)C1
bonds: broken N1–H3; formed N1–C2, C2–H3
barrier: 58 ± 1 kcal/mol
reaction energy: -2 ± 1 kcal/mol

reactant: CC(CN)C[C:1]#CN[NH2:2]
product: CC(CN)C/[CH:1]=[C-]/[NH+]=[NH:2]
bonds: broken N2–H3; formed C1–H3
barrier: 64 ± 1 kcal/mol
reaction energy: 19 ± 1 kcal/mol

reactant: NC[CH:2]([CH3:1])[CH2:3]C#[C:4]NN
product: NC[CH:2]=[CH2:1].NN[CH:4]=C=[CH2:3]
bonds: broken C1–H5, C2–C3; formed C4–H5
barrier: 64 ± 1 kcal/mol
reaction energy: 23 ± 1 kcal/mol

reactant: C[CH:1](CC#CNN)[CH2:2][NH2:3]
product: C[CH2:1]CC#CNN.[CH2:2]=[NH:3]
bonds: broken C1–C2, N3–H4; formed C1–H4
barrier: 106 ± 1 kcal/mol
reaction energy: 23 ± 1 kcal/mol


reactant: C[C@@H]1CO[C@H]2[C@@H]1[C@H:2]([OH:3])[O:1]2
product: C[C@@H]1CO[C@H]([OH:1])[C@@H]1[CH:2]=[O:3]
bonds: broken O1–C2, O3–H4; formed O1–H4
barrier: 43 ± 1 kcal/mol
reaction energy: -7 ± 1 kcal/mol

reactant: C[C@@H]1CO[C@@H:1]2[O:2][C@@H:3](O)[C@H:4]12
product: CC(CO[CH:1]=[O:2])/[CH:4]=[CH:3]/O
bonds: broken C1–C4, O2–C3
barrier: 53 ± 1 kcal/mol
reaction energy: -6 ± 1 kcal/mol


reactant: N#CN=C1[CH:1]=[CH:2]1.O=[C:3]=NNC#[N:4]
product: N#C/N=C1\[C@H:1]2[C@@H:2]1[N:4]=C=[NH+]N=[C:3]2[O-]
bonds: formed C1–C3, C2–N4
barrier: 36 ± 1 kcal/mol
reaction energy: 16 ± 1 kcal/mol

reactant: C(=[O:3])=[N:7][NH:6][C:5]#[N:4].N#C[N:1]=[C:2]1C=C1
product: N#C[N:1]([C:2]1([O:3]C#[N:7])C=C1)[C:5]1=[N:4][NH:6]1
bonds: broken N6–N7; formed N1–C5, C2–O3, N4–N6
barrier: 61 ± 1 kcal/mol
reaction energy: 30 ± 1 kcal/mol


reactant: O=[C:1]=C1CNCC1(O)N=[S:2]
product: [O-][C:1]1=C2CNCC2(O)N=[S+:2]1
bonds: formed C1–S2
barrier: 11 ± 2 kcal/mol
reaction energy: 6 ± 2 kcal/mol

reactant: O=[C:1]=C1CNC[C:2]1([OH:3])[N:4]=[S:5]
product: O=[c:1]1c2[c:2]([n:4]([OH:3])[s:5]1)CNC2
bonds: broken C2–O3; formed C1–S5, O3–N4
barrier: 32 ± 2 kcal/mol
reaction energy: -4 ± 2 kcal/mol

reactant: O[C:3]1(N=[S:4])CNC[C:2]1=C=[O:1]
product: O/[C:3]1=N/[S:4][O:1]C#[C:2]CNC1
bonds: broken C2–C3; formed O1–S4
barrier: 36 ± 2 kcal/mol
reaction energy: 28 ± 2 kcal/mol

reactant: S=N[C:3]1([OH:4])CNC[C:2]1=C=[O:1]
product: S=N[C:3](CNC[C:2]#C[OH:1])=[O:4]
bonds: broken C2–C3, O4–H5; formed O1–H5
barrier: 53 ± 2 kcal/mol
reaction energy: 34 ± 2 kcal/mol

reactant: O=C=[C:1]1CNC[C:2]1(N=S)[OH:3]
product: O=C=[CH:1]CNC[C:2](N=S)=[O:3]
bonds: broken C1–C2, O3–H4; formed C1–H4
barrier: 54 ± 2 kcal/mol
reaction energy: 5 ± 2 kcal/mol


reactant: Br[CH2:1][C@@:2]12CSC[C@@H]1[CH2:3]2
product: Br/[CH:1]=[C:2]1\CSCC1[CH3:3]
bonds: broken C1–H4, C2–C3; formed C3–H4
barrier: 76 ± 2 kcal/mol
reaction energy: -3 ± 1 kcal/mol

reactant: Br[CH2:1][C@:2]12CSC[C@H:3]1C2
product: Br/[CH:1]=[C:2]1\CSC[CH2:3]C1
bonds: broken C1–H4, C2–C3; formed C3–H4
barrier: 82 ± 2 kcal/mol
reaction energy: -5 ± 1 kcal/mol


reactant: CCC1=C(C)[NH:1][CH2:2][S:3]C1
product: CC/C(C[SH:3])=C(\C)[N:1]=[CH2:2]
bonds: broken N1–H4, C2–S3; formed S3–H4
barrier: 56 ± 1 kcal/mol
reaction energy: 18 ± 1 kcal/mol

reactant: CCC1=C([CH3:1])[NH:2]CSC1
product: CCC1=C([CH2-:1])[NH2+:2]CSC1
bonds: broken C1–H3; formed N2–H3
barrier: 79 ± 1 kcal/mol
reaction energy: 62 ± 1 kcal/mol


reactant: C=C(O)/C(=N/C(C(C)C)=[O:2])[OH:1]
product: C=C(O)C(/N=C(/C(C)C)[OH:2])=[O:1]
bonds: broken O1–H3; formed O2–H3
barrier: 4 ± 1 kcal/mol
reaction energy: 0 ± 1 kcal/mol


reactant: C[C@@H](Br)[C@H:3](C)F.N=[C:1]=C(F)C=[O:2]
product: C[C@@H](Br)[C@:3](C)(F)[C:1](=N)/C(F)=C\[OH:2]
bonds: broken C3–H4; formed C1–C3, O2–H4
barrier: 51 ± 1 kcal/mol
reaction energy: -33 ± 1 kcal/mol

reactant: C[C@H:3]([F:4])[C@@H:5](C)[Br:6].N=[C:1]=[C:2](F)C=O
product: C[C@H:3]([C@H:5](C)[C@:2](F)(C=O)[C:1](=N)[F:4])[Br:6]
bonds: broken C3–F4, C5–Br6; formed C1–F4, C2–C5, C3–Br6
barrier: 53 ± 1 kcal/mol
reaction energy: -38 ± 1 kcal/mol


reactant: N#C[CH2:1]C#CC[NH2:2]
product: N#C[CH-:1]C#CC[NH3+:2]
bonds: broken C1–H3; formed N2–H3
barrier: 54 ± 1 kcal/mol
reaction energy: 44 ± 1 kcal/mol

reactant: N#CC[C:1]#CC[NH2:2]
product: N#CC[C:1]1=[C-]C[NH2+:2]1
bonds: formed C1–N2
barrier: 58 ± 1 kcal/mol
reaction energy: 53 ± 1 kcal/mol

reactant: N#[C:1][CH2:2]C#C[CH2:3]N
product: N#[CH:1].N[CH:3]=C=C=[CH2:2]
bonds: broken C1–C2, C3–H4; formed C1–H4
barrier: 71 ± 1 kcal/mol
reaction energy: 29 ± 1 kcal/mol

reactant: N#CC[C:1]#[C:2]C[NH2:3]
product: N#CC/[CH:1]=[C:2]1\C[NH:3]1
bonds: broken N3–H4; formed C1–H4, C2–N3
barrier: 94 ± 1 kcal/mol
reaction energy: 6 ± 1 kcal/mol


reactant: C[C@]1(N)[C@@H:1]2[O:2][N:3]1[C@H:4]2F
product: CC(N)([CH:1]=[O:2])/[N:3]=[CH:4]/F
bonds: broken C1–C4, O2–N3
barrier: 20 ± 2 kcal/mol
reaction energy: -83 ± 1 kcal/mol

reactant: C[C@:1]1([NH2:2])[C@@H]2O[N:3]1[C@H]2F
product: C[C:1]([C@@H]1O[NH:3][C@H]1F)=[NH:2]
bonds: broken C1–N3, N2–H4; formed N3–H4
barrier: 24 ± 1 kcal/mol
reaction energy: -33 ± 1 kcal/mol


reactant: NO/[CH:1]=C1\CC[NH:2][CH2:3][O:4]1
product: NO[CH2:1]C(CC[N:2]=[CH2:3])=[O:4]
bonds: broken N2–H5, C3–O4; formed C1–H5
barrier: 46 ± 1 kcal/mol
reaction energy: 0 ± 1 kcal/mol


reactant: CN(C(C)(C)[C:2](N)=[C:3]=O)[CH3:1]
product: CN1C(C)(C)[C:2](N)([CH:3]=O)[CH2:1]1
bonds: broken C1–H4; formed C1–C2, C3–H4
barrier: 36 ± 1 kcal/mol
reaction energy: -10 ± 1 kcal/mol

reactant: CN(C)[C:1](C)(C)[C:2](N)=C=O
product: C[N+](C)=[C:1](C)C.N[C:2]#C[O-]
bonds: broken C1–C2
barrier: 69 ± 2 kcal/mol
reaction energy: 64 ± 2 kcal/mol

reactant: CN(C)C(C)(C)C([NH2:1])=[C:2]=O
product: CN(C)C(C)(C)C(=[NH:1])[CH:2]=O
bonds: broken N1–H3; formed C2–H3
barrier: 79 ± 2 kcal/mol
reaction energy: -11 ± 1 kcal/mol

reactant: CN(C)C(C)([CH3:1])[C:2](N)=C=[O:3]
product: CN(C)[C@@]1(C)[CH2:1][O:3][C][C@H:2]1N
bonds: broken C1–H4; formed C1–O3, C2–H4
barrier: 80 ± 2 kcal/mol
reaction energy: 36 ± 1 kcal/mol